Calculated relative energies of isomers, kJ/mol (electronic energies, gas phase; best shapes found; machine-learned potential, ±3 kJ/mol)

| isomer | energy |
|---|---|
| CC(CCC=N)C(=O)O | 0 |
| CC1CCCNOC1=O | 143 |
| C=NOC(=O)C(C)CC | 182 |
| C[C@H]1CCCN2O[C@]12O | 207 |
| CC1=C(O)ONCCC1 | 239 |